Calculated relative energies of isomers, kJ/mol (electronic energies, gas phase; best shapes found; machine-learned potential, ±1.9 kJ/mol)

isomer,energy
CNB(C)C,0
CBNCC,30
C=[NH+][BH-](C)C,164
C[BH-]1C[NH+]1C,172

---

isomer,energy
CC(=O)C(=N)C(C)O,0
C=C(O)C(=N)C(C)O,27
CC(=O)[C@@]1(N)O[C@@H]1C,50
C=C([O-])C(=[NH2+])C(C)O,102